Computed reactions and their energies (gas phase, electronic energies; reactants and products apart; closed-shell steps only)

CN(C#CN)CON
* C[N+](/[C-]=C/N)=C\ON, energy change +102 ± 2 kJ/mol  ([1,4] hydrogen shift)

* * *

N[C@@H]1O[C@H]1[C@@H](Cl)C=O
* N=C[C@@H](O)[C@@H](Cl)C=O, energy change -55 ± 2 kJ/mol
* N=COCC(Cl)C=O, energy change -58 ± 2 kJ/mol

* * *

CNC(OC)OC(N)=O
* C/N=C\OC.NC(=O)O, energy change +46 ± 3 kJ/mol
* CNC(O)OC.N=C=O, energy change +87 ± 3 kJ/mol  (loss of isocyanic acid)
* C/N=C/OC(N)=O.CO, energy change +88 ± 3 kJ/mol  (loss of methanol)
* CO[C@@H]1O[C@@](N)(O)N1C, energy change +105 ± 3 kJ/mol
* COC(N)=O.COC=N, energy change +47 ± 3 kJ/mol

* * *

C/N=C/C(C)C(=O)Br
* CN/C=C(/C)C(=O)Br, energy change -34 ± 2 kJ/mol  ([1,3] hydrogen shift)
* C/N=C(\Br)C(C)C=O, energy change +18 ± 2 kJ/mol
* C/N=C/C(C)Br.[C-]#[O+], energy change +35 ± 2 kJ/mol  (loss of carbon monoxide)
* C=N[C@@H]1[C@@H](C)[C@]1(O)Br, energy change +125 ± 2 kJ/mol
* C/N=C/C(=O)C(C)Br, energy change +22 ± 2 kJ/mol
* CN(C)/C=C\C(=O)Br, energy change +18 ± 2 kJ/mol  ([1,3] shift of a group)

* * *

CC1(Cl)C=CO1.N=CCl
* C[C@@]1(Cl)C[C@@H](/N=C\Cl)O1, energy change -137 ± 3 kJ/mol  (addition)

* * *

N=CC(=S)Cl.OCOCS
* N=CC(S)(Cl)SCOCO, energy change -48 ± 3 kJ/mol  (addition)
* N/C=C(\Cl)SSCOCO, energy change -112 ± 3 kJ/mol  (addition)
* NC(OCOCS)C(=S)Cl, energy change -43 ± 3 kJ/mol  (addition)

* * *

CC1=C(O)C[C@@H]2C[C@H]12
* CC1=CCCC=C1O, energy change -48 ± 1 kJ/mol
* CC1=CCC=CC1O, energy change -35 ± 1 kJ/mol
* CC1=CC=CCC1O, energy change -41 ± 1 kJ/mol
* C[C@H]1C(=O)C[C@@H]2C[C@@H]21, energy change -44 ± 1 kJ/mol
* CC(=C=O)[C@H]1C[C@H]1C, energy change +50 ± 1 kJ/mol

* * *

CC[C@@]1(C)N=CC[C@]1(C)C#N
* C.CCC1=NC=CC1(C)C#N, energy change +82 ± 3 kJ/mol  (loss of methane)
* C=C(C#N)CC/N=C(\C)CC, energy change +78 ± 3 kJ/mol

* * *

CCC(C)SC(N)N
* CCC(C)S.N=CN, energy change +39 ± 2 kJ/mol
* CCC(C)SC=N.N, energy change +42 ± 2 kJ/mol  (loss of ammonia)
* C=CCC.NC(N)S, energy change +103 ± 2 kJ/mol

* * *

C=C1CC/C(=N/C(O)CC)O1
* C=C1CCC(=N)O1.CCC=O, energy change +52 ± 3 kJ/mol
* C=C(O)CC=C=NC(O)CC, energy change +122 ± 3 kJ/mol
* C=C1CC/C(=N/C=O)O1.CC, energy change +46 ± 3 kJ/mol  (loss of ethane)

* * *

CCC([SiH3])=C=O
* CCC#CO[SiH3], energy change +60 ± 2 kJ/mol  ([1,3] shift of a group)
* C=C.OC#C[SiH3], energy change +228 ± 2 kJ/mol  (loss of ethylene)
* O=CC1([SiH3])CC1, energy change +43 ± 2 kJ/mol
* C/C=C(\[SiH3])C=O, energy change +11 ± 2 kJ/mol  ([1,3] hydrogen shift)
* CCC1=C(O)[SiH2]1, energy change +106 ± 2 kJ/mol
* C=C.O=C=C[SiH3], energy change +101 ± 2 kJ/mol  (loss of ethylene)

* * *

O[C@@]1(Br)C[C@@H](F)O1
* Br.O=C1CC(F)O1, energy change -14 ± 2 kJ/mol  (loss of hydrogen bromide)
* Br.OC1=CC(F)O1, energy change +122 ± 2 kJ/mol  (loss of hydrogen bromide)
* O=C(Br)CC(O)F, energy change -85 ± 2 kJ/mol
* C=C(O)Br.O=CF, energy change +32 ± 2 kJ/mol  (retro-[2+2] cycloaddition)